Isomers, calculated energies in kJ/mol (gas phase, electronic energies; best shapes found)

| isomer | energy |
|---|---|
| CC(C)c1ccc[nH]c1=O | 0 |
| CC(C)c1cccnc1O | 5 ± 3 |
| CC(C)C1C=CC=NC1=O | 111 ± 3 |

| isomer | energy |
|---|---|
| C=C1O[C@@](N)(F)C[C@H](C)[C@@H]1[SiH3] | 0 |
| CC(=O)[C@@H]([SiH3])[C@@H](C)/C=C(\N)F | 38 ± 3 |
| C/C=C/C(N)(F)O/C(C)=C/[SiH3] | 82 ± 3 |

| isomer | energy |
|---|---|
| C1OPC[C@H]2[C@@H]1[C@@H]1C[C@H]21 | 0 |
| O=C/C=C/C/C=C/CP | 6 ± 3 |
| O[C@H]1PC[C@@H]2[C@H]3C[C@H]3[C@@H]21 | 21 ± 3 |
| C[C@H]1C=C(C=O)[C@@H]1CP | 30 ± 3 |
| O=C[C@@H]1[C@H](CP)[C@H]2C[C@@H]12 | 71 ± 3 |
| O=CPC[C@H]1C[C@@H]2C[C@@H]21 | 73 ± 3 |

| isomer | energy |
|---|---|
| C=C(C)C(=S)C(C)(O)O | 0 |
| CC1(C)OC(C)(O)C1=S | 17 ± 3 |
| CC(O)(O)[C@@]12C[C@]1(C)S2 | 89 ± 3 |

| isomer | energy |
|---|---|
| CC1=C(N)C(=S)CC1 | 0 |
| CC1CC=C(S)C1=N | 29 ± 2 |
| CC1CCC(=S)C1=N | 39 ± 2 |
| C=CC(C)C(=N)C=S | 140 ± 2 |
| C=CCCC(S)=C=N | 184 ± 2 |

| isomer | energy |
|---|---|
| CCC1=CC(F)CC1 | 0 |
| C/C=C(\C=C\F)CC | 78 ± 2 |
| C=C/C(=C\CF)CC | 88 ± 2 |
| CCC1(/C=C/F)CC1 | 118 ± 2 |

| isomer | energy |
|---|---|
| CCC1(CC)C=CCO1 | 0 |
| CC[C@@]12CC[C@@H]1CCO2 | 10 ± 2 |
| C/C=C(/C=C\CO)CC | 58 ± 2 |

| isomer | energy |
|---|---|
| CC1SCSCC1=N | 0 |
| CCSCSCC#N | 13 ± 2 |
| N=C1CCSCSC1 | 14 ± 2 |
| C/C=C(/N)CSC=S | 51 ± 2 |

| isomer | energy |
|---|---|
| [N-]=[N+]=Cc1ncccc1C=O | 0 |
| O=CC12C=CC=NC1=CN=N2 | 119 ± 3 |
| C1=NN2OC2c2cccnc21 | 180 ± 3 |

| isomer | energy |
|---|---|
| C/C=N/CCCC=N | 0 |
| C/C=N\CC/C=C\N | 9 ± 2 |
| CC/N=C\CCC=N | 15 ± 2 |
| CCN1CCC=CN1 | 63 ± 2 |
| C=C/C=C\NNCC | 118 ± 2 |
| CCN1[CH-]CC=C[NH2+]1 | 387 ± 2 |